Isomers by computed energy, eV (gas phase, electronic energies; best shapes found; machine-learned potential, ±0.03 eV)

c1cc(C2CS2)ccn1 < S/C=C/c1ccncc1 < C=C(S)c1ccncc1 < S=CCc1ccncc1 < S=C/C=C1/C=CN=CC1
0.00, 0.03, 0.05, 0.13, 1.08

---

CCOC1(C)OCC=C1C < CCOC/C=C(/C)C(C)=O < C=C(OCC)/C(C)=C\CO < CCOC1(C)[OH+]C=C[C-]1C
0.00, 0.28, 0.74, 3.31

---

CC1(S)OCS/C1=C/C=O < C[C@]12OCS[C@]13OC[C@@H]3S2 < C[C@]1(S)OCS[C@@]12C=CO2 < CC(=S)C1(SCO)C=CO1
0.00, 0.66, 1.08, 1.55

---

C=C(S)c1cccs1 < c1csc(C2CS2)c1 < S=CCc1cccs1 < S=C/C=C1\CC=CS1
0.00, 0.02, 0.13, 0.58